Calculated reactions, lowest barriers found (gas phase, electronic energies; products apart, ions in contact; closed-shell steps only)

CC/C(=N\C)C(O)(F)OC

| product | reaction energy (kcal/mol) | barrier (kcal/mol) |
|---|---|---|
| CC/C(=N\C)C(=O)OC.F | 4.0 ± 0.7 | 35.0 ± 0.7 |
| CC/C(=N\C)C(=O)F.CO | 14.3 ± 0.7 | 51.1 ± 0.7 |
| C=O.CC/C(NC)=C(/O)F | 32.1 ± 0.7 | 65.2 ± 0.7 |
| C.C=NC(=C)C(O)(F)OC | 25.0 ± 0.7 | 90.6 ± 0.7 |

C=CC1(COC)CO1

| product | reaction energy (kcal/mol) | barrier (kcal/mol) |
|---|---|---|
| C=CC(C=O)COC | -18.2 ± 0.3 | 51.9 ± 2.0 |
| C=C[C-](COC)[O+]=C | 36.6 ± 0.3 | 55.4 ± 0.3 |
| C=C/C(=C\OC)CO | -15.1 ± 0.3 | 59.7 ± 0.3 |
| C=C/C(=C/OC)CO | -14.6 ± 0.3 | 60.9 ± 0.4 |
| C=C=C(CO)COC | 1.0 ± 0.3 | 74.4 ± 0.3 |

C/C=C(/CC)OC

| product | reaction energy (kcal/mol) | barrier (kcal/mol) |
|---|---|---|
| C/C=C/CC.C=O | 12.3 ± 0.3 | 79.5 ± 2.0 |
| CC=C=CC.CO | 29.7 ± 0.3 | 80.8 ± 0.3 |

C#C[C@@H](C)[C@@](C)(N)O

| product | reaction energy (kcal/mol) | barrier (kcal/mol) |
|---|---|---|
| C#CC(C)C(C)=O.N | 9.9 ± 0.6 | 43.0 ± 0.6 |
| C#CC(C)C(C)=N.O | 14.2 ± 0.6 | 57.5 ± 0.6 |
| C[C@@H]1C=CN[C@@]1(C)O | -25.8 ± 0.6 | 85.1 ± 0.6 |

COC(C)[SiH2]CS

| product | reaction energy (kcal/mol) | barrier (kcal/mol) |
|---|---|---|
| CO[SiH2]C(C)CS | -32.8 ± 0.5 | 58.7 ± 0.5 |
| C=C[SiH2]CS.CO | 13.5 ± 0.5 | 65.3 ± 0.5 |
| CO[C@@H](C)[Si@H](C)S | -29.6 ± 0.5 | 68.2 ± 0.5 |
| CO[C@@H](C)[Si@@H](C)S | -30.0 ± 0.5 | 69.2 ± 0.5 |
| C/C=[O+]/C.[SiH3]C[S-] | 69.4 ± 2.1 | 74.6 ± 2.1 |

N[C@@H]1C[C@@]2(CC=CO2)C(=O)N1

| product | reaction energy (kcal/mol) | barrier (kcal/mol) |
|---|---|---|
| N.O=C1N=CCC12CC=CO2 | 26.9 ± 0.8 | 53.4 ± 0.8 |
| N[C@@H]1C[C@@]2(CC=CO2)C(O)=N1 | 12.6 ± 0.8 | 56.5 ± 0.8 |
| N=CCC1(C(N)=O)CC=CO1 | 10.0 ± 0.8 | 70.9 ± 0.8 |
| NC(Cc1ccco1)NC=O | 1.9 ± 0.8 | 89.0 ± 0.8 |

CNC1=CCC1(C)OC

| product | reaction energy (kcal/mol) | barrier (kcal/mol) |
|---|---|---|
| C=C/C(NC)=C(\C)OC | -2.5 ± 0.6 | 33.2 ± 0.6 |
| C=O.CNC1=C(C)CC1 | 13.4 ± 0.6 | 50.4 ± 0.7 |
| C=C1CC=C1NC.CO | 20.0 ± 0.6 | 70.5 ± 0.6 |
| C/N=C1/CCC1(C)OC | -4.0 ± 0.6 | 81.1 ± 0.6 |
| COC1(C)CC=[C-][NH+]1C | 35.9 ± 0.6 | 84.5 ± 2.1 |

NC1(C(O)Cl)C=CCC=C1

| product | reaction energy (kcal/mol) | barrier (kcal/mol) |
|---|---|---|
| Cl.NC1(C=O)C=CCC=C1 | 14.9 ± 0.7 | 36.9 ± 0.7 |
| NC1=CCCC=C1.O=CCl | 13.6 ± 0.7 | 44.8 ± 0.7 |
| O[C@@H](Cl)[C@]12C=CCC[C@H]1N2 | 15.4 ± 0.7 | 87.1 ± 0.7 |